Isomers by computed energy, kJ/mol (electronic energies, gas phase; best shapes found; ±2 kJ/mol)

| isomer | energy |
|---|---|
| CN1PNCC1=O | 0 |
| C/N=C1/CNPO1 | 46 |
| COC1=NPNC1 | 69 |
| C=NPN(C)C=O | 81 |
| C/N=P/NCC=O | 101 |
| CN1PNC=C1O | 116 |
| C[N+]1=C(O)CN[P-]1 | 193 |

---

| isomer | energy |
|---|---|
| C[C@H]1NO[C@](F)(Br)S1 | 0 |
| FC1(Br)ONCCS1 | 18 |
| C/C=N/OC(F)(S)Br | 32 |

---

| isomer | energy |
|---|---|
| O=[N+]([O-])CCF | 0 |
| O=NOCCF | 7 |
| [O-]/[N+](O)=C\CF | 56 |
| [O-]/[N+](O)=C/CF | 61 |

---

| isomer | energy |
|---|---|
| CCC(=O)O/N=C/F | 0 |
| C/C=C(\O)O/N=C/F | 95 |
| CCC(=O)C(F)N=O | 96 |